Loss of hydrogen, calculated barrier and reaction energy (gas phase, no zero-point energy; products apart; closed-shell steps only; ±0.018 eV)

(barrier, reaction energy; eV)
C/C(N)=C/CS>>CC(=N)/C=C/S.[H][H]  2.79  1.35
[BH3-][O+]1CC1SC>>CS[C@H]1[C@H]2[BH2-][O+]12.[H][H]  2.80  1.00
CC(Br)/C=C/O>>CC(Br)C=C=O.[H][H]  4.02  1.22
NC(Br)CO>>NC(Br)C=O.[H][H]  4.09  1.23
FC(F)[SiH2]Cl>>FC(F)=[SiH]Cl.[H][H]  4.23  2.69
COC(N)(N)C(C)CN>>COC(N)(N)C(C)C=N.[H][H]  4.80  1.34